Calculated reactions, lowest barriers found (gas phase, electronic energies; reactants and products apart; closed-shell steps only; from a machine-learned potential)

From CC(=O)NC(=O)/C=C/C(O)c1ccncc1
* C.O=C=NC(=O)/C=C/C(O)c1ccncc1, Ea = 83 ± 1 kcal/mol, reaction energy 12 ± 1 kcal/mol
* C=CC(=O)NC(C)=O.O=Cc1ccncc1, Ea = 95 ± 1 kcal/mol, reaction energy 10 ± 1 kcal/mol

* * *

From CCC(C)(F)[BH2-][SH+]C(C)=C=C=O
* CC=C=C=O.CCC(C)(F)BS, Ea = 27 ± 1 kcal/mol, reaction energy -17 ± 1 kcal/mol
* CCC1(F)[BH2-][SH+]C(C)(C=C=O)C1, Ea = 73 ± 1 kcal/mol, reaction energy -34 ± 1 kcal/mol
* CCC(C)(F)[BH-]1[SH+]C1(C)C#CO, Ea = 76 ± 2 kcal/mol, reaction energy -6 ± 1 kcal/mol

* * *

From CSO.O=C=C1CNN1
* CSO/C(O)=C1\CNN1, Ea = 26 ± 1 kcal/mol, reaction energy -22 ± 1 kcal/mol

* * *

From C[C@H]1S[C@]1(Cl)CO
* CC(Cl)C(=S)CO, Ea = 50 ± 1 kcal/mol, reaction energy 2 ± 1 kcal/mol
* C/C(S)=C(\Cl)CO, Ea = 51 ± 2 kcal/mol, reaction energy 4 ± 1 kcal/mol
* CC1S/C1=C\O.Cl, Ea = 51 ± 1 kcal/mol, reaction energy 23 ± 1 kcal/mol
* C=CC(S)(Cl)CO, Ea = 59 ± 1 kcal/mol, reaction energy 8 ± 1 kcal/mol
* CC1S/C1=C/O.Cl, Ea = 61 ± 1 kcal/mol, reaction energy 26 ± 1 kcal/mol
* CC(S)/C(Cl)=C/O, Ea = 62 ± 2 kcal/mol, reaction energy 0 ± 1 kcal/mol
* C=O.C[C@H]1S[C@H]1Cl, Ea = 95 ± 1 kcal/mol, reaction energy 24 ± 1 kcal/mol

* * *

From O=C([SiH3])/C=C\C(O)CC(=O)O
* O=C(O)CC(O)C/C=C1/O[SiH2]1, Ea = 52 ± 1 kcal/mol, reaction energy -1 ± 1 kcal/mol
* O=C(O)C[C@H](O)C[C@H]1[SiH2]C1=O, Ea = 54 ± 1 kcal/mol, reaction energy 16 ± 1 kcal/mol

* * *

From O=C(O)/C=C/C(O)F
* F.O=C/C=C/C(=O)O, Ea = 45 ± 1 kcal/mol, reaction energy 9 ± 1 kcal/mol
* C=CC(O)F.O=C=O, Ea = 74 ± 1 kcal/mol, reaction energy -4 ± 1 kcal/mol